Calculated reactions, lowest barriers found (electronic energies, gas phase; reactants and products apart; closed-shell steps only)

product, barrier, reaction energy (kcal/mol)

O=C=CC1CO1.O=[O+][O-]
O=C1OOO[C@H]1[C@H]1CO1	6.4 ± 0.4	-69.3 ± 0.6  ([3+2] cycloaddition)
O=C=CC1(OOO)CO1	21.6 ± 2.1	-47.9 ± 0.7  (addition)
O=C=CC1OCOOO1	35.6 ± 0.8	-66.9 ± 0.8

* * *

CN(C)C.O=C=C[SiH3]
CC([SiH3])C(=O)N(C)C	63.5 ± 2.1	-36.2 ± 0.6
C[N+](C)(C)[SiH2]C#C[O-].[H][H]	74.1 ± 0.6	14.5 ± 0.6

* * *

C=CN(C)C.CC(C)(C)C=C=O
CC(OC#CC(C)(C)C)N(C)C	30.5 ± 0.8	11.0 ± 0.9  (addition)